Easiest reactions found, calculated (electronic energies, gas phase; products apart; closed-shell steps only)

Reactant: N#CCN1CC1N
Product: N#CCNCC=N
Reaction energy: -11.1 ± 0.5 kcal/mol
Barrier: 44.2 ± 0.5 kcal/mol

Reactant: N#CCN1CC1N
Product: N#C/C=N/CCN
Reaction energy: -11.2 ± 0.5 kcal/mol
Barrier: 50.3 ± 0.5 kcal/mol

Reactant: N#CCN1CC1N
Product: N=C1CN2CC2N1
Reaction energy: -6.1 ± 0.5 kcal/mol
Barrier: 65.0 ± 0.5 kcal/mol

Reactant: N#CCN1CC1N
Product: C=C=N.NC1C=N1
Reaction energy: +48.2 ± 0.5 kcal/mol
Barrier: 72.4 ± 0.5 kcal/mol

---

Reactant: c1ccc(CN2CC2C2CCC2)cc1
Product: C(=N/CCC1CCC1)/c1ccccc1
Reaction energy: -12.1 ± 1.0 kcal/mol
Barrier: 70.0 ± 2.2 kcal/mol

Reactant: c1ccc(CN2CC2C2CCC2)cc1
Product: C1CC(C2=NC2)C1.C=C1C=CC=CC1
Reaction energy: +54.7 ± 1.0 kcal/mol
Barrier: 75.7 ± 1.0 kcal/mol

---

Reactant: C=CCN1CC1C(N)=O
Product: C=C/C=N\C/C=C(/N)O
Reaction energy: +4.4 ± 0.6 kcal/mol
Barrier: 48.4 ± 0.6 kcal/mol

Reactant: C=CCN1CC1C(N)=O
Product: C=CC.NC(=O)C1C=N1
Reaction energy: +26.6 ± 0.6 kcal/mol
Barrier: 57.9 ± 0.6 kcal/mol

Reactant: C=CCN1CC1C(N)=O
Product: C=C/C=N/C/C=C(\N)O
Reaction energy: +4.0 ± 0.6 kcal/mol
Barrier: 67.4 ± 0.7 kcal/mol

Reactant: C=CCN1CC1C(N)=O
Product: C=CC[NH+]1C/C1=C(\N)[O-]
Reaction energy: +43.6 ± 0.6 kcal/mol
Barrier: 67.8 ± 0.6 kcal/mol

Reactant: C=CCN1CC1C(N)=O
Product: N[C@@H]1OCC=CN2C[C@@H]12
Reaction energy: +20.7 ± 0.6 kcal/mol
Barrier: 73.4 ± 0.6 kcal/mol

Reactant: C=CCN1CC1C(N)=O
Product: C=CC/N=C\C=C(\N)O
Reaction energy: +5.6 ± 0.6 kcal/mol
Barrier: 82.8 ± 0.6 kcal/mol

Reactant: C=CCN1CC1C(N)=O
Product: C=C1CN2C[C@@H]2[C@]1(N)O
Reaction energy: +9.9 ± 0.6 kcal/mol
Barrier: 83.7 ± 0.7 kcal/mol

---

Reactant: CON1CC1B(O)O
Product: C1=NC1.COB(O)O
Reaction energy: -29.7 ± 0.6 kcal/mol
Barrier: 39.2 ± 0.6 kcal/mol

Reactant: CON1CC1B(O)O
Product: CO.OB(O)C1=NC1
Reaction energy: -5.5 ± 0.6 kcal/mol
Barrier: 63.5 ± 0.6 kcal/mol